Isomers, calculated energies in kcal/mol (electronic energies, gas phase; best shapes found)

C=C1OCCC(=O)S1 < C=CCC(=O)SC=O < C=C1OC(CC=O)S1 < C=COC(=C)SC=O < O=CCC[C]SC=O
0.0, 0.3 ± 0.6, 23.2 ± 0.6, 25.0 ± 0.6, 54.6 ± 0.6

C#CC1=C(F)OCC1=C < C#CC(C(=O)F)=C1CC1 < C=C1CC=C=C1C(=O)F < C=C=C(C(=O)F)C1=CC1 < FC1=C2C(=CO1)C21CC1
0.0, 5.8 ± 0.6, 16.1 ± 2.1, 19.1 ± 0.6, 56.2 ± 0.6

C/C(CN(C)C[SiH3])=N\CBr < CC1(NCBr)CN(C[SiH3])C1 < C/C(CN(C)C[SiH3])=[NH+]\[CH-]Br
0.0, 0.8 ± 0.7, 31.1 ± 0.7

CC1(O)CC(=S)N=N1 < CC1=NN=C(SO)C1 < CC1(O)C=C(S)N=N1 < CC(=O)CC(=S)N=N < C=C1SN1/N=C(\C)O < C=C(O)/N=N\C(=C)S
0.0, 2.4 ± 0.6, 3.8 ± 0.6, 10.8 ± 0.6, 30.2 ± 0.6, 35.4 ± 0.6

CC1(C)N=CCO1 < CC(C)=NCC=O < CC(C)/N=C\C=O < C=C(C)/N=C/OC < C=C(C)/N=C\CO < CC(C)=NC1CO1
0.0, 8.1 ± 0.5, 14.1 ± 0.5, 14.4 ± 0.5, 20.2 ± 0.5, 26.9 ± 0.5

C[C@@H]1OC(=O)[C@@H](C)[C@H]1F < CC1=C(O)O[C@@H](C)[C@@H]1F < CC(=C=O)[C@@H](F)[C@H](C)O < C[C@]1(O)[C@H](F)[C@]1(C)C=O
0.0, 19.5 ± 0.6, 31.5 ± 0.6, 42.4 ± 0.6

CC(=N)NCCCC=N < C/C(N)=N\CCCC=N < CC1(N)NC=CCCN1 < C/C(N)=N/C=C\CCN < C/C(N)=N\C=C/CCN < C=C(N)NCCCC=N
0.0, 0.8 ± 0.6, 2.4 ± 0.6, 3.0 ± 0.6, 3.1 ± 0.6, 10.4 ± 0.6

COC(CCC(C)=O)(OC)SC < COC(C/C=C(/C)O)(OC)SC < C=C(O)CCC(OC)(OC)SC
0.0, 8.9 ± 0.8, 11.9 ± 0.8

C/C=C1/SC1=O < CC1SC1=C=O < C=CSC#CO
0.0, 8.6 ± 0.4, 32.9 ± 0.4

C=NC1(O)C=C(C)C(=S)C1 < C=NC1(O)C=C(C)C(S)=C1 < C=NC(=O)[C@@H]1C=C(C)[C@H]1S < C=NC(=O)[C@H]1C=C(S)[C@@H]1C < C=N[C@@]1(O)[C@@H]2C(C)=C(S)[C@@H]21
0.0, 11.7 ± 0.7, 18.1 ± 0.7, 18.6 ± 0.7, 48.0 ± 0.7